Calculated barriers for different R in [R]C=[NH2+] (loss of hydrogen) (gas phase, electronic energies; products in contact; closed-shell steps only; lowest routes found; from a machine-learned potential, ±0.5 kcal/mol)

R = bromo: [NH2+]=CBr → [H][H].[NH+]#CBr

barrier relative to R = H, reaction energy (kcal/mol)
- difluoromethyl  +2  +57
- bromo  +1  +53
- dimethylphosphino  -3  +36
- methyl  +2  +45
- chloro  +3  +56
- vinyl  +3  +51
- methoxy  +9  +63
- trifluoromethyl  +1  +60
- tert-butyl  +2  +44
- H  0  +53
- dihydroxyboryl  -2  +42
(R = H: 97 kcal/mol)